Isomers by computed energy, kcal/mol (gas phase, electronic energies; best shapes found; machine-learned potential, ±0.7 kcal/mol)

COCCNC=S < CN1CCOC1S < COCC/N=C/S
0.0, 2.3, 10.8

---

C=NC=C=C=O < O=C=CC1C=N1 < O=C=C=C1CN1 < O=C=C1C2CN12 < [O-]/C=C1\C2C=[N+]12
0.0, 6.3, 15.3, 34.2, 58.5

---

COB(C(=O)F)C(N)C(C)=O < COB(C(=O)F)/C(N)=C(/C)O < COB1C(N)=C(C)OC1(O)F < COB1C(=N)[C@H](C)O[C@]1(O)F < CO[B-]1(O)C(F)=[O+]C(C)=C1N < CO[B-]1=C(N)C(C)(O)[O+]=C1F
0.0, 3.1, 4.1, 12.9, 17.8, 26.8

---

CC1=NC(=S)CC1CBr < C/C(CBr)=C(/C)N=C=S < CC(=C/Br)/C(C)=N\C=S < C=C(CBr)/C(C)=N\C=S
0.0, 2.0, 22.9, 24.3

---

C=C(C)C(C)(F)OSN < C=C(C)C(F)(OC)SN < C[C@]1(CF)O[C@@]1(C)SN < C=C(C)C(C)(OF)SN
0.0, 7.7, 11.7, 75.1

---

CCC1(F)OCCC(=O)N1O < CCC(F)N(O)C(=O)CC=O < CCC1(F)OCC=C(O)N1O < C/C=C(\F)N(O)C(=O)CCO < C/C=C(/F)OCCC(=O)NO
0.0, 12.2, 22.2, 24.4, 26.9